Lowest calculated barriers found (gas phase, electronic energies; products apart; closed-shell steps only; from a machine-learned potential)

From C=C(C)C(=O)SC

| product | barrier (kcal/mol) | reaction energy (kcal/mol) | kind |
|---|---|---|---|
| CSCC(C)=C=O | 54.6 ± 0.5 | 14.8 ± 0.5 | [1,3] shift of a group |
| C=S.CC(C)=C=O | 58.0 ± 0.5 | 41.5 ± 0.5 |  |
| CSC1=C(C)CO1 | 59.8 ± 0.5 | 35.4 ± 0.5 | ring closure (ring of 4) |
| C=C1CC1(O)SC | 71.3 ± 2.1 | 42.9 ± 0.5 |  |
| CSC(O)=C1CC1 | 76.1 ± 0.5 | 39.6 ± 0.5 |  |
| CC1CCSC1=O | 95.5 ± 0.5 | -18.0 ± 0.5 |  |
| C=C(C)C=O.C=S | 121.7 ± 0.5 | 37.2 ± 0.5 |  |

From C=NN1ONCOO1

| product | barrier (kcal/mol) | reaction energy (kcal/mol) | kind |
|---|---|---|---|
| C=NN=O.O=[NH+]C[O-] | 9.4 ± 0.6 | -14.0 ± 0.6 | retro-[4+2] cycloaddition |
| C=N[N+]1([O-])OCNO1 | 12.0 ± 2.1 | -21.5 ± 0.6 | [1,2] shift of a group |
| C/N=N/OOCN=O | 43.0 ± 0.6 | -16.1 ± 0.6 |  |

From CC[C@H](C[C@@](C)(O)N=O)NC

| product | barrier (kcal/mol) | reaction energy (kcal/mol) | kind |
|---|---|---|---|
| CC(=O)N=O.CCC(C)NC | 94.7 ± 0.8 | 20.9 ± 2.1 |  |